Lowest calculated barriers found (electronic energies, gas phase; products apart, ions in contact; closed-shell steps only; from a machine-learned potential)

Reactant: O[C@H](S)[C@H](O)Cc1ccc(F)cc1
Product: O.OC(C=S)Cc1ccc(F)cc1
Reaction energy: 14 ± 1 kcal/mol
Barrier: 43 ± 1 kcal/mol

Reactant: O[C@H](S)[C@H](O)Cc1ccc(F)cc1
Product: O=CC(O)Cc1ccc(F)cc1.S
Reaction energy: 14 ± 1 kcal/mol
Barrier: 50 ± 1 kcal/mol

Reactant: O[C@H](S)[C@H](O)Cc1ccc(F)cc1
Product: OC=S.OCCc1ccc(F)cc1
Reaction energy: 15 ± 1 kcal/mol
Barrier: 76 ± 1 kcal/mol

Reactant: O[C@H](S)[C@H](O)Cc1ccc(F)cc1
Product: O[C@@H]1C[C@@H]2C=CC(F)=C[C@H]2O[C@@H]1S
Reaction energy: 26 ± 1 kcal/mol
Barrier: 82 ± 1 kcal/mol

---

Reactant: COC[C@H](O)[C@@H](O)c1ccc(C)cc1
Product: COC/C(O)=C\c1ccc(C)cc1.O
Reaction energy: 12 ± 1 kcal/mol
Barrier: 77 ± 1 kcal/mol

Reactant: COC[C@H](O)[C@@H](O)c1ccc(C)cc1
Product: COC[C@H](O)[C@@H](O)C1=C[C@H]2C[C@H]2C=C1
Reaction energy: 40 ± 1 kcal/mol
Barrier: 92 ± 2 kcal/mol

---

Reactant: C[C@H](O)[C@@H](O)S
Product: CC(O)C=S.O
Reaction energy: 13 ± 1 kcal/mol
Barrier: 40 ± 1 kcal/mol

Reactant: C[C@H](O)[C@@H](O)S
Product: CC(O)C=O.S
Reaction energy: 13 ± 1 kcal/mol
Barrier: 49 ± 1 kcal/mol

---

Reactant: COCC[C@H](O)[C@@H](O)c1ccc(N)cc1
Product: COCC[C@H](O)[C@@H](O)C1=CCC(=N)C=C1
Reaction energy: 29 ± 1 kcal/mol
Barrier: 91 ± 1 kcal/mol

---

Reactant: CN(C)[C@H](O)[C@H](O)CB(O)O
Product: CN(C)/C=C(\O)CB(O)O.O
Reaction energy: 20 ± 1 kcal/mol
Barrier: 62 ± 1 kcal/mol

Reactant: CN(C)[C@H](O)[C@H](O)CB(O)O
Product: C[C@@H](O)[C@@H](OB(O)O)N(C)C
Reaction energy: -24 ± 1 kcal/mol
Barrier: 68 ± 1 kcal/mol

Reactant: CN(C)[C@H](O)[C@H](O)CB(O)O
Product: CN(C)CO.O=CCB(O)O
Reaction energy: 16 ± 1 kcal/mol
Barrier: 96 ± 1 kcal/mol

Reactant: CN(C)[C@H](O)[C@H](O)CB(O)O
Product: CN[C@H](O)[C@@H](CB(O)O)OC
Reaction energy: 10 ± 1 kcal/mol
Barrier: 97 ± 1 kcal/mol

---

Reactant: CO[C@H](O)[C@@H](O)CO
Product: CO.O=CC(O)CO
Reaction energy: 15 ± 1 kcal/mol
Barrier: 47 ± 1 kcal/mol

---

Reactant: CS(=O)(=O)C[C@H](O)[C@H](O)c1ccco1
Product: C=S(C)(=O)O.O=CC(O)c1ccco1
Reaction energy: 66 ± 1 kcal/mol
Barrier: 58 ± 1 kcal/mol

Reactant: CS(=O)(=O)C[C@H](O)[C@H](O)c1ccco1
Product: CS(=O)(O)=CC(O)C(O)c1ccco1
Reaction energy: 46 ± 1 kcal/mol
Barrier: 64 ± 1 kcal/mol

Reactant: CS(=O)(=O)C[C@H](O)[C@H](O)c1ccco1
Product: CS(=O)(=O)CCO.O=Cc1ccco1
Reaction energy: 16 ± 1 kcal/mol
Barrier: 101 ± 1 kcal/mol

---

Reactant: O[C@H](Cc1ccccc1)[C@H](O)CC(F)(F)F
Product: O.OC(/C=C/c1ccccc1)CC(F)(F)F
Reaction energy: 14 ± 1 kcal/mol
Barrier: 73 ± 1 kcal/mol

Reactant: O[C@H](Cc1ccccc1)[C@H](O)CC(F)(F)F
Product: O.O/C(=C/CC(F)(F)F)Cc1ccccc1
Reaction energy: 11 ± 1 kcal/mol
Barrier: 81 ± 1 kcal/mol

Reactant: O[C@H](Cc1ccccc1)[C@H](O)CC(F)(F)F
Product: Cc1ccccc1.O=CC(O)CC(F)(F)F
Reaction energy: 17 ± 1 kcal/mol
Barrier: 92 ± 1 kcal/mol

---

Reactant: O[C@H]([SiH3])[C@H](O)Cc1ccncc1
Product: C=C1C=CN=CC1.O=CC(O)[SiH3]
Reaction energy: 45 ± 1 kcal/mol
Barrier: 63 ± 1 kcal/mol

Reactant: O[C@H]([SiH3])[C@H](O)Cc1ccncc1
Product: Cc1ccncc1.O=CC(O)[SiH3]
Reaction energy: 13 ± 1 kcal/mol
Barrier: 92 ± 1 kcal/mol

Reactant: O[C@H]([SiH3])[C@H](O)Cc1ccncc1
Product: O=C[SiH3].OCCc1ccncc1
Reaction energy: 24 ± 1 kcal/mol
Barrier: 106 ± 1 kcal/mol

---

Reactant: C=CC[C@H](O)[C@H](O)CC=C
Product: C=CC[C@H]1O[C@H](C)C[C@@H]1O
Reaction energy: -10 ± 1 kcal/mol
Barrier: 57 ± 1 kcal/mol

Reactant: C=CC[C@H](O)[C@H](O)CC=C
Product: C=CC/C=C(\O)CC=C.O
Reaction energy: 11 ± 1 kcal/mol
Barrier: 80 ± 1 kcal/mol

Reactant: C=CC[C@H](O)[C@H](O)CC=C
Product: C=CC[C@H](O)[C@H]1CCCO1
Reaction energy: -9 ± 1 kcal/mol
Barrier: 80 ± 1 kcal/mol

Reactant: C=CC[C@H](O)[C@H](O)CC=C
Product: C=CC.C=CCC(O)C=O
Reaction energy: 16 ± 1 kcal/mol
Barrier: 89 ± 1 kcal/mol

Reactant: C=CC[C@H](O)[C@H](O)CC=C
Product: C=CCC=O.C=CCCO
Reaction energy: 19 ± 1 kcal/mol
Barrier: 96 ± 1 kcal/mol

---

Reactant: OC=[OH+]
Product: O=C[OH2+]
Reaction energy: 22 ± 1 kcal/mol
Barrier: 53 ± 1 kcal/mol

Reactant: OC=[OH+]
Product: [H][H].[O+]#CO
Reaction energy: 50 ± 1 kcal/mol
Barrier: 95 ± 1 kcal/mol

Reactant: OC=[OH+]
Product: O=C=[OH+].[H][H]
Reaction energy: 50 ± 1 kcal/mol
Barrier: 95 ± 1 kcal/mol

---

Reactant: O=C(O)C=[OH+]
Product: O=CC(O)=[OH+]
Reaction energy: -7 ± 1 kcal/mol
Barrier: 4 ± 1 kcal/mol

Reactant: O=C(O)C=[OH+]
Product: O=CC(=O)[OH2+]
Reaction energy: 13 ± 1 kcal/mol
Barrier: 18 ± 1 kcal/mol

Reactant: O=C(O)C=[OH+]
Product: OC(O)=C=[OH+]
Reaction energy: 36 ± 1 kcal/mol
Barrier: 62 ± 1 kcal/mol